Calculated relative energies of isomers, kJ/mol (gas phase, no zero-point energy; best shapes found; from a machine-learned potential, ±3 kJ/mol)

isomer,energy
C[C@@H]1S[C@H]1OC(=O)CB(O)O,0
C[C@@H]1S[C@@H]1OC(=O)CB(O)O,8
O=C(CB(O)O)OC/C=C/S,14
C=CC(S)OC(=O)CB(O)O,14
C[C@@H]1O/C(=C/B(O)O)O[C@@H]1S,29

isomer,energy
C=C(/C=C/C(C)(C)C)P(C)C,0
CP(C)C1=CC(C(C)(C)C)C1,35
CP(C)[C@@]12C[C@@H]1[C@@H]2C(C)(C)C,113